Calculated reaction path (electronic energies, gas phase; ±0.7 kcal/mol)

C=C1[C@H](N)CCC[C@@]1(C)S → C[C@@]12CCC[C@@H](N)[C@]1(C)S2

Reactant (Å):
C 0.7 1.3 -1.5
C 0.0 0.5 -0.7
C -1.0 1.1 0.3
N -1.2 2.5 0.3
C -0.6 0.7 1.8
C -0.4 -0.8 1.9
C 0.6 -1.3 0.9
C 0.3 -1.0 -0.6
C 1.4 -1.4 -1.5
S -1.3 -1.9 -1.0
H 0.5 2.4 -1.6
H 1.4 0.9 -2.2
H -2.0 0.6 0.1
H -1.6 2.8 -0.6
H -0.4 3.0 0.4
H -1.3 1.1 2.4
H 0.4 1.2 2.0
H -0.1 -1.0 2.9
H -1.4 -1.3 1.8
H 0.7 -2.4 1.0
H 1.6 -0.9 1.1
H 1.5 -2.5 -1.3
H 2.3 -0.9 -1.2
H 1.2 -1.3 -2.5
H -1.3 -1.4 -2.3

Transition state (Å), 53.1 kcal/mol above it:
C -0.1 0.9 -2.0
C -0.1 0.4 -0.7
C -0.9 1.1 0.4
N -0.9 2.6 0.3
C -0.5 0.7 1.8
C -0.5 -0.8 1.9
C 0.6 -1.4 1.0
C 0.4 -1.0 -0.5
C 1.6 -1.3 -1.3
S -1.1 -1.8 -1.2
H -0.7 1.8 -2.2
H 0.7 0.6 -2.6
H -2.0 0.8 0.2
H -1.3 2.9 -0.5
H 0.1 2.9 0.4
H -1.2 1.1 2.5
H 0.5 1.1 2.0
H -0.3 -1.1 2.9
H -1.5 -1.3 1.7
H 0.6 -2.5 1.0
H 1.6 -1.1 1.3
H 1.9 -2.4 -1.1
H 2.5 -0.7 -1.0
H 1.5 -1.2 -2.3
H -0.9 -0.3 -2.2

Product (Å), at -2.5 kcal/mol:
C -0.2 0.9 -2.0
C -0.5 0.2 -0.7
C -1.0 1.0 0.4
N -0.8 2.5 0.3
C -0.5 0.6 1.8
C -0.4 -0.9 2.0
C 0.6 -1.4 1.0
C 0.4 -1.1 -0.4
C 1.5 -1.5 -1.4
S -1.3 -1.4 -1.0
H -1.1 1.5 -2.3
H 0.7 1.6 -1.9
H -2.1 0.8 0.4
H -1.3 2.8 -0.5
H 0.1 2.7 0.3
H -1.1 1.1 2.6
H 0.5 1.1 1.9
H -0.0 -1.1 3.0
H -1.3 -1.3 1.8
H 0.7 -2.5 1.1
H 1.6 -1.0 1.3
H 1.8 -2.5 -1.2
H 2.4 -0.8 -1.1
H 1.2 -1.4 -2.4
H 0.1 0.3 -2.8

Changing bonds at start, saddle and product (Å; atoms numbered as listed): S10-H25 1.34, 1.82, 2.84; C1-H25 3.48, 1.34, 1.08; C2-S10 2.75, 2.46, 1.84


C#CN(C#N)C(C)(Br)CC → C=C(Br)CC.C=C=NC#N

Reactant (Å):
C 3.2 -0.8 -1.4
C 2.1 -0.4 -1.2
N 0.8 0.1 -1.1
C 0.5 1.1 -2.0
N 0.1 1.8 -2.8
C 0.2 0.2 0.2
C 0.4 -1.2 0.9
Br 1.0 1.6 1.3
C -1.3 0.5 -0.0
C -2.1 0.5 1.3
H 4.2 -1.2 -1.5
H 1.5 -1.4 1.0
H -0.0 -1.1 1.9
H -0.1 -2.0 0.3
H -1.7 -0.2 -0.7
H -1.4 1.5 -0.5
H -1.7 1.1 2.0
H -2.2 -0.5 1.7
H -3.2 0.8 1.0

Transition state (Å), 47.8 kcal/mol above it:
C 2.5 -1.2 -1.1
C 1.8 -0.3 -1.7
N 0.8 0.5 -1.7
C 1.0 1.8 -1.8
N 1.0 2.9 -2.0
C 0.0 0.2 0.6
C 0.7 -1.0 0.9
Br 0.7 1.8 1.3
C -1.4 0.2 0.0
C -2.4 0.2 1.2
H 3.2 -2.0 -1.3
H 1.6 -1.1 0.1
H 1.3 -0.9 1.8
H 0.1 -1.9 0.8
H -1.5 -0.6 -0.6
H -1.5 1.1 -0.6
H -2.3 1.1 1.8
H -2.3 -0.7 1.8
H -3.4 0.2 0.8

Product (Å), at 4.5 kcal/mol:
C 2.8 -0.5 -1.3
C 1.9 0.3 -1.8
N 0.9 0.9 -2.2
C 0.9 2.3 -2.1
N 0.8 3.4 -2.1
C -0.2 -0.5 1.1
C 0.4 -1.6 1.4
Br 0.7 1.2 1.5
C -1.5 -0.3 0.3
C -2.6 0.4 1.1
H 3.6 -0.8 -2.0
H 2.7 -0.9 -0.3
H 1.3 -1.6 2.0
H -0.1 -2.5 1.2
H -1.8 -1.3 0.1
H -1.3 0.2 -0.6
H -2.3 1.4 1.4
H -2.8 -0.2 2.0
H -3.5 0.4 0.5

Changing bonds at start, saddle and product (Å; atoms numbered as listed): N3-C6 1.46, 2.40, 3.70; C7-H12 1.09, 1.26, 3.00; C1-H12 2.94, 1.53, 1.08